Computed reactant, transition state and product (electronic energies, gas phase; ±3 kJ/mol)

C=CC(=O)N(O)CN → NCN1[OH+]CC=C1[O-] (ring closure (ring of 5))

Reactant (Å):
C -1.29 -2.17 -1.10
C -0.74 -1.93 0.09
C -0.45 -0.60 0.66
O -0.38 -0.44 1.87
N -0.35 0.50 -0.20
O 0.24 0.25 -1.45
C 0.20 1.71 0.38
N 1.63 1.54 0.56
H -1.51 -1.38 -1.80
H -1.54 -3.18 -1.40
H -0.55 -2.73 0.79
H 1.19 0.35 -1.26
H 0.02 2.51 -0.33
H -0.35 1.90 1.30
H 2.12 2.42 0.55
H 1.82 1.08 1.45

Transition state (Å), 201 kJ/mol above it:
C -0.80 -1.55 -1.13
C -0.77 -1.72 0.30
C -0.80 -0.49 0.94
O -0.76 -0.10 2.11
N -0.76 0.59 -0.12
O -0.12 -0.05 -1.29
C 0.20 1.63 0.27
N 1.52 1.03 0.35
H -1.73 -1.25 -1.61
H -0.23 -2.24 -1.74
H -0.44 -2.62 0.79
H 0.83 -0.08 -0.96
H 0.19 2.41 -0.48
H -0.18 2.01 1.22
H 2.26 1.71 0.21
H 1.65 0.58 1.25

Product (Å), at 195 kJ/mol:
C -0.71 -1.47 -1.10
C -0.73 -1.65 0.36
C -0.83 -0.45 1.00
O -0.87 -0.02 2.16
N -0.81 0.64 -0.07
O -0.21 -0.06 -1.25
C 0.22 1.62 0.27
N 1.51 0.94 0.21
H -1.67 -1.42 -1.63
H -0.02 -2.09 -1.67
H -0.72 -2.61 0.84
H 0.78 -0.01 -0.91
H 0.21 2.43 -0.46
H -0.06 1.97 1.26
H 2.28 1.56 0.02
H 1.69 0.44 1.07

Bond lengths, start to saddle to product (Å; atoms in order): C1–O6 2.89, 1.66, 1.51


CC1(Cl)CCOC1=C=C=O → C=C1CCOC1=C=C=O.Cl (loss of hydrogen chloride)

Reactant (Å):
C 0.51 -1.86 -0.37
C 0.10 -0.42 -0.59
Cl 0.85 0.17 -2.13
C -1.39 -0.14 -0.65
C -1.44 1.34 -0.29
O -0.34 1.52 0.63
C 0.56 0.53 0.49
C 1.68 0.41 1.21
C 2.25 1.07 2.17
O 2.89 1.51 3.03
H 0.15 -2.48 -1.19
H 1.59 -1.93 -0.30
H 0.07 -2.21 0.57
H -1.88 -0.73 0.13
H -1.83 -0.37 -1.61
H -1.27 1.98 -1.16
H -2.34 1.64 0.23

Transition state (Å), 217 kJ/mol above it:
C 0.39 -1.90 -0.33
C -0.17 -0.66 0.00
Cl 0.66 0.13 -2.49
C -1.55 -0.18 -0.26
C -1.38 1.33 -0.22
O -0.23 1.55 0.63
C 0.54 0.44 0.65
C 1.74 0.32 1.24
C 2.54 1.12 1.88
O 3.37 1.68 2.47
H 0.69 -1.41 -1.40
H 1.32 -2.14 0.16
H -0.29 -2.71 -0.55
H -2.16 -0.53 0.59
H -1.97 -0.57 -1.18
H -1.14 1.70 -1.22
H -2.21 1.87 0.22

Product (Å), at 62 kJ/mol:
C 0.30 -1.98 -0.06
C -0.22 -0.77 0.16
Cl 0.73 0.14 -3.12
C -1.59 -0.25 -0.18
C -1.36 1.26 -0.15
O -0.21 1.47 0.70
C 0.52 0.34 0.78
C 1.73 0.27 1.35
C 2.54 1.11 1.93
O 3.37 1.70 2.48
H 0.85 -0.58 -2.06
H 1.31 -2.19 0.26
H -0.27 -2.77 -0.53
H -2.30 -0.55 0.60
H -1.95 -0.60 -1.14
H -1.12 1.64 -1.14
H -2.18 1.82 0.28

Bond lengths, start to saddle to product (Å; atoms in order): C1–H11 1.09, 1.21, 2.51; C2–Cl3 1.81, 2.74, 3.53; Cl3–H11 2.90, 1.88, 1.28